Addition: 25 computed examples (gas phase, no zero-point energy; relative to separate molecules; closed-shell steps only; machine-learned potential)

barrier, reaction energy in kJ/mol
CSCCN=S.OCC=S → CSC/C=N/SSCCO: 16 ± 9, -205 ± 9
CC(C)N=N.COC(C)N=S → CO/C(C)=N/SN(N)C(C)C: 34 ± 9, -177 ± 9
CN(C)CC=N.CS/C(S)=C/F → CSC(=S)[C@@H](F)[C@@H](N)CN(C)C: 38 ± 4, -133 ± 4
CNC1=C(F)C1.N#CN=C=O → CNC1=CC1(F)C(=N)N=C=O: 55 ± 3, -173 ± 3
C=C(N)CCCl.FC1=NCC1 → N=C(CCCl)CC1(F)CCN1: 75 ± 3, -105 ± 3
CPCC1CO1.O=C=C1C=[NH+][N-]1 → CP(CC1CO1)N1NC=C1C=O: 87 ± 4, -224 ± 4
C#CC1CP1.[BH2-]1CCC=[O+]1 → [BH2-]1CCC(C=C=C2CP2)[OH+]1: 109 ± 3, -40 ± 3
O=C(F)CS.O=C=C1C=NC1 → O=C(F)CSC(=O)C1C=NC1: 113 ± 3, -150 ± 3
CNC1=C(F)C1.N#CN=C=O → CN(C(=O)N=C=N)C1=C(F)C1: 117 ± 3, -88 ± 3
C/C(O)=C(/P)Br.ONC(=S)Cl → C[C@@](O)(S[C@@H](Cl)NO)C(=P)Br: 121 ± 3, 0 ± 3
CC(C)(P)C1=COO1.FC1=CN=CC1 → CC(C)(PC1(F)C=NCC1)C1=COO1: 130 ± 4, -106 ± 4
Cc1csc(=O)[nH]1.F/C=C\Br → Cc1csc(OC(F)CBr)n1: 146 ± 3, -63 ± 3
C/N=C(\F)CS.C=CC(=C)C#N → C=NC(F)(CS)CCC(=C)C#N: 147 ± 4, -79 ± 4
C/C=N/N=S.C=CCCOC → C=C[C@@H](COC)[C@@H](C)/N=N\S: 148 ± 4, -125 ± 3
C=CC(Cl)N=C.CC1=NCC1S → C=N[C@@H](Cl)[C@H](C)[C@@]1(C)N=C[C@H]1S: 152 ± 4, -94 ± 4
COCC(=S)Cl.FC1CC=N1 → COC[C@@H](Cl)SN1C=C[C@@H]1F: 152 ± 3, -13 ± 3
C/C=C1\OS1.C/N=C(/F)CF → C=N[C@@](F)(CF)[C@@H](C)[C@@H]1OS1: 156 ± 3, -140 ± 3
C=C1CCC1P.O/C=C(\O)S → OC[C@@](O)(S)CC1=CC[C@H]1P: 175 ± 3, -94 ± 3
C/N=C(/C)C=N.FC1=NCSC1 → C=N[C@@](C)(C=N)[C@]1(F)CSCN1: 177 ± 4, -65 ± 4
C=CC(Cl)N=C.CC1=NCC1S → C=N[C@@H](Cl)[C@@H](C)N1CC(S)=C1C: 183 ± 4, -70 ± 4
C=C(N)CCCl.FC1=NCC1 → C=C(CCCl)NC1(F)CCN1: 188 ± 3, -81 ± 3
C/C=C/S.NC(O)SNO → C[C@@H](CS)N(O)S[C@@H](N)O: 224 ± 3, -86 ± 3
NC1CSCO1.OC(=S)C1CN1 → O[C@@H](SN[C@H]1CSCO1)[C@@H]1CN1: 285 ± 4, 21 ± 4
COOC(=O)O.ON=C=C1CC1 → COOC(O)O/C(=N/O)C1=CC1: 287 ± 4, 32 ± 4
CC/N=C/CN.NCC#C[SiH3] → CC/N=C/CN/C(=C\[SiH3])CN: 327 ± 3, -116 ± 3